Addition, calculated (gas phase, electronic energies; relative to separate molecules; closed-shell steps only; machine-learned potential)

reaction energy, barrier in kcal/mol
C=CCN=C.N[C@@H]1[C@H](O)[C@H]1Cl → C=CCNCN[C@@H]1[C@H](O)[C@H]1Cl: -16 ± 1, 45 ± 1
C/C=C(\F)S.OC1=CCN1 → CC[C@@](F)(S)[C@@H]1CN=C1O: -45 ± 1, 26 ± 1
C=C1CCC=N1.[C-]#[N+]CNC=O → O=CN/C=N/[C]CC1=NCCC1: 4 ± 1, 56 ± 2
CC(C)N=N.CC1=C[C]NC1 → CC1=CC(C(C)(C)N=N)NC1: -44 ± 1, 20 ± 1
C=C(C)/C=N/Cl.CCC(C)PN → C/C(=C/NCl)CCCC(C)PN: -11 ± 1, 55 ± 1
CO/N=C(/S)Br.NC(O)C#CS → CON[C@@](S)(Br)C(=C=S)[C@H](N)O: -28 ± 1, 18 ± 1
N=NC1=NC1=O.O=C1C=CC1 → N=NC1=N[C@@H]1O[C@@H]1C=CC1=O: -6 ± 1, 53 ± 1
C=CCN=C.N[C@@H]1[C@H](O)[C@H]1Cl → C=NC[C@@H](C)O[C@H]1[C@@H](N)[C@@H]1Cl: -18 ± 1, 53 ± 1
C=NC/C=C/C.Cc1ncnoc1=O → C=C[C@@H](CN=C)[C@]1(O)ON=CN=C1C: -5 ± 1, 38 ± 1
O=CON1CN1.OC/C=C/NBr → OC(OC/C=C/NBr)ON1CN1: -5 ± 1, 41 ± 1
C=CCN=C.N[C@@H]1[C@H](O)[C@H]1Cl → C=NCCC[C@]1(Cl)[C@H](N)[C@@H]1O: -29 ± 1, 89 ± 1
Cc1csnc1F.NC1=CPCC1 → C[C@@H]1C(F)=NS[C@H]1[C@@]1(N)C=PCC1: -1 ± 1, 36 ± 1
C=CO/N=C\Cl.O=C1NN=C1F → FC1=NN=C1OCCO/N=C\Cl: 9 ± 1, 52 ± 1
NC(=S)SCCl.O=C1NN=C1Cl → NC(S)(OC1=NN=C1Cl)SCCl: 31 ± 1, 41 ± 1
C=C(O)SCF.CSC(O)CO → CS[C@@](O)(CO)[C@@](C)(O)SCF: -23 ± 1, 85 ± 1
NP/N=C\F.OC/C(Br)=N\P → NPNC(F)N(P)/C(Br)=C/O: -21 ± 1, 36 ± 1
C#C/N=C\S.C#COC=C → C#CN(C=S)C(=C)OC=C: -47 ± 1, 26 ± 1
CN/C=C(/N)F.N=C(P)CPCl → C/N=C\[C@@](N)(F)[C@](N)(P)CPCl: -18 ± 1, 29 ± 1
CC1=CSNN1.ClC1N=CCO1 → CC1=NNS[C@@H]1[C@H]1CO[C@H](Cl)N1: -31 ± 1, 25 ± 1
CC(=N)ON.C[C@@H]1O[C@]1(N)O → C[C@@H]1O[C@]1(N)O[C@@](C)(N)ON: -6 ± 1, 27 ± 1
C=C(O)C[SiH3].CC1C=C1CCl → C=C(C[SiH3])O[C@@]1(CCl)C[C@@H]1C: -41 ± 1, 44 ± 1
C#CC(=C=O)N1OO1.CC1=NC=NS1 → C=C=C(C(=O)C1=NSC(C)=N1)N1OO1: -30 ± 1, 52 ± 1
CO/N=C(/S)Br.NC(O)C#CS → CON(C(=S)Br)/C(=C/S)C(N)O: -38 ± 1, 24 ± 1
CC1=CSNN1.ClC1N=CCO1 → CC1=NNS[C@@H]1N1CCO[C@@H]1Cl: -26 ± 1, 33 ± 1
CC1=CC(=O)O1.CSN1C=C1 → C=C1OC(=O)[C@@H]1[C@@H]1CN1SC: -71 ± 1, 17 ± 1